Calculated barriers (gas phase, no zero-point energy; from a machine-learned potential)

# C[C@H]1CCN2C[C@H]12
- CC1=NCCC1C: Ea = 2.31 ± 0.09 eV
- C[C@H]1CC=N[C@@H]1C: Ea = 2.68 ± 0.02 eV